Calculated reaction path (gas phase, electronic energies; ±0.6 kcal/mol)

C=C(F)C(=C=O)C#CC → CC#CC1=C(F)CC1=O (ring closure (ring of 4))

Start (Å)
C 0.27 2.70 1.27
C 0.67 1.59 0.66
F 1.85 1.04 0.97
C -0.04 0.86 -0.40
C -0.63 1.58 -1.35
O -1.14 2.21 -2.17
C -0.11 -0.56 -0.45
C -0.15 -1.77 -0.48
C -0.20 -3.22 -0.50
H -0.71 3.10 1.07
H 0.92 3.20 1.98
H 0.43 -3.64 0.28
H 0.16 -3.61 -1.46
H -1.22 -3.58 -0.35

Saddle point (Å), 23 kcal/mol above the start
C 0.22 2.77 0.97
C 0.75 1.48 0.89
F 1.87 1.09 1.46
C 0.08 0.72 -0.08
C -0.44 1.80 -0.78
O -0.85 2.32 -1.75
C -0.06 -0.67 -0.30
C -0.18 -1.85 -0.52
C -0.31 -3.28 -0.77
H -0.81 2.88 1.27
H 0.88 3.61 1.16
H 0.28 -3.85 -0.05
H 0.03 -3.53 -1.77
H -1.35 -3.59 -0.67

Product (Å), -4 kcal/mol from the start
C 0.14 2.73 0.79
C 0.64 1.36 1.14
F 1.42 1.00 2.13
C 0.05 0.64 0.15
C -0.54 1.92 -0.36
O -1.25 2.23 -1.27
C 0.00 -0.71 -0.24
C -0.07 -1.85 -0.61
C -0.14 -3.24 -1.06
H -0.55 3.19 1.49
H 0.89 3.44 0.45
H 0.46 -3.88 -0.42
H 0.23 -3.32 -2.08
H -1.17 -3.59 -1.04

Changing bonds at start, saddle and product (Å; atoms numbered as listed): C1-C5 2.99, 2.11, 1.56